Loss of hydrogen sulfide, calculated barrier (gas phase, no zero-point energy; closed-shell steps only; from a machine-learned potential, ±0.6 kcal/mol)

(barrier; kcal/mol)
COC1C=CN(S)C1>>COC1=CC=NC1.S  48
C/C(CS)=C(/C)P(C)OS>>C=C(C)C(=C)P(C)OS.S  53
CC(C)(C)CC(O)S>>CC(C)(C)/C=C/O.S  60
CPC(S)CCN>>C/P=C\CCN.S  63
CC[C@@](C)(S)[C@@H](N)CBr>>CC/C(C)=C(\N)CBr.S  68
CPC(S)CCN>>CP/C=C\CN.S  70